Computed reactant, transition state and product (gas phase, electronic energies; ±0.6 kcal/mol)

CB1O[C@H](N)[C@]12C[C@@H]2C → CB(O)[C@]1(C=N)C[C@@H]1C

Start (Å)
C 0.1 2.3 -1.4
B -0.5 0.9 -1.0
O -1.5 0.2 -1.6
C -1.3 -1.0 -0.7
N -2.4 -1.4 0.0
C -0.2 -0.3 0.0
C -0.1 -0.3 1.5
C 1.0 -0.9 0.7
C 2.4 -0.2 0.6
H -0.6 2.8 -2.0
H 1.0 2.2 -1.9
H 0.2 2.9 -0.5
H -0.9 -1.8 -1.4
H -3.1 -1.8 -0.6
H -2.7 -0.7 0.6
H 0.1 0.7 2.0
H -0.7 -0.9 2.1
H 1.0 -2.0 0.7
H 2.9 -0.5 -0.3
H 3.0 -0.4 1.4
H 2.2 0.9 0.6

Saddle point (Å), 25.5 kcal/mol above the start
C 0.3 2.1 -1.2
B -0.7 0.9 -1.1
O -1.8 0.6 -1.8
C -1.2 -1.4 -0.5
N -2.4 -1.6 -0.1
C -0.3 -0.4 0.0
C -0.1 -0.2 1.5
C 1.0 -0.8 0.7
C 2.3 -0.0 0.4
H -0.2 2.9 -1.8
H 1.2 1.9 -1.6
H 0.5 2.5 -0.2
H -0.9 -1.9 -1.4
H -3.1 -2.1 -0.6
H -2.7 -1.0 0.7
H -0.0 0.9 1.8
H -0.7 -0.8 2.2
H 1.1 -1.8 0.8
H 2.7 -0.3 -0.5
H 3.0 -0.2 1.2
H 2.1 1.0 0.4

Product (Å), -15.4 kcal/mol from the start
C -0.1 2.3 -0.3
B -0.8 1.0 -0.6
O -1.8 1.0 -1.5
C -1.3 -1.6 -0.2
N -2.2 -1.6 -1.1
C -0.4 -0.4 0.1
C 0.1 -0.4 1.5
C 1.0 -0.8 0.4
C 2.2 -0.0 -0.0
H -0.8 3.2 -0.5
H 0.8 2.5 -0.9
H 0.3 2.4 0.7
H -1.0 -2.5 0.3
H -2.6 -2.5 -1.2
H -2.2 0.1 -1.7
H 0.3 0.5 2.0
H -0.3 -1.2 2.2
H 1.2 -1.9 0.3
H 2.4 -0.1 -1.1
H 3.1 -0.4 0.5
H 2.1 1.0 0.3

Changing bonds at start, saddle and product (Å; atoms numbered as listed): O3-C4 1.49, 2.45, 2.96; N5-H15 1.01, 1.01, 1.81; O3-H15 2.68, 3.12, 0.98